Hydrogen shift, calculated barrier and reaction energy (gas phase, no zero-point energy; closed-shell steps only; machine-learned potential)

(barrier, reaction energy; eV)
- O=CP1NC=CCN1 → [O-]C=P1=NCCC=[NH+]1: 2.74 ± 0.03, 1.46 ± 0.02
- CC1(Br)CN=[B-](S)/C1=[NH+]\N → C[C@]1(Br)C=NB(S)[C@@H]1NN: 2.45 ± 0.03, -0.52 ± 0.03
- COC1(C)CC=CN(O)C1 → COC1(C)C=C[CH-][NH+](O)C1: 2.72 ± 0.03, 1.78 ± 0.03
- CCB1CC(OC)N1 → CC[BH-]1CC(OC)=[NH+]1: 2.59 ± 0.02, 0.66 ± 0.02
- F[C@H]1C[C@@H]2C[C@H]1O2 → F[C@H]1C[C@@H]2[CH-][C@H]1[OH+]2: 3.42 ± 0.02, 3.35 ± 0.02
- CC1=NSCN=C1 → CC1C=N[CH-][S+]=N1: 1.87 ± 0.02, 0.74 ± 0.02
- OC=C=C1CC=NS1 → OC=C=C1C=C[N-][SH+]1: 2.48 ± 0.03, 1.70 ± 0.02
- C=C1CC=CNC1C → C=C1CCC=[NH+][C-]1C: 2.14 ± 0.03, 0.88 ± 0.02
- C=NSCCN1C2CN21 → C=NSCC[NH+]1C2[CH-]N21: 2.79 ± 0.03, 2.48 ± 0.03
- S=CB1SCCC1Cl → S=C[BH-]1[S+]=CCC1Cl: 2.74 ± 0.02, 1.43 ± 0.02
- O=C1COC2=C(N=C=C2)O1 → [O-]C1=COC2C=C=[N+]=C2O1: 2.48 ± 0.09, 0.63 ± 0.09
- CN(Cc1ccc(N)cc1)N=O → CN(CC1=CCC(=N)C=C1)N=O: 3.50 ± 0.04, 1.18 ± 0.04